Isomers by computed energy, kcal/mol (gas phase, electronic energies; best shapes found; ±0.6 kcal/mol)

| isomer | energy |
|---|---|
| C=C/C(=C/C)C(C)C(=C)C | 0.0 |
| C=C/C(=C/C)C(C)(C)C=C | 7.0 |
| C=CC1(C=C)C(C)C1(C)C | 10.1 |
| C[C@H]1C(C)(C)[C@@]12[C@H]1CC[C@H]12 | 25.4 |

| isomer | energy |
|---|---|
| BS/C=N/CC(F)F | 0.0 |
| [BH3-][S+]=C=NCC(F)F | 26.7 |
| [BH3-][S+]1N=C1CC(F)F | 48.0 |

| isomer | energy |
|---|---|
| N#C[C@H]1CSC[C@@H]1O | 0.0 |
| CSC/C(C#N)=C/O | 12.9 |
| CSCC(C#N)C=O | 13.8 |
| C=C(C#N)C(O)SC | 19.5 |
| CSCC(=C=N)C=O | 30.1 |

| isomer | energy |
|---|---|
| NSC1=C(N)OCCC1 | 0.0 |
| C/C(SN)=C(/N)CC=O | 8.4 |
| C=C(SN)C(=N)CCO | 18.4 |
| C=C(SN)C1(N)CCO1 | 26.1 |
| C[C@]1(SN)N[C@]12CCO2 | 39.9 |

| isomer | energy |
|---|---|
| C[C@H]1S[C@H](O)C[C@@H]1CF | 0.0 |
| C/C=C(\CF)CC(O)S | 20.0 |
| CC[C@]1(CF)C[C@@H](S)O1 | 24.6 |

| isomer | energy |
|---|---|
| CNC1=C(F)CCN=C1C | 0.0 |
| C=N/C(C)=C(/NC)C(=C)F | 26.8 |
| C=C(F)C1(NC)CN=C1C | 27.3 |
| C=C=C(NC)/C(C)=N\CF | 35.9 |